Lowest calculated barriers found (gas phase, no zero-point energy; reactants and products apart; machine-learned potential)

**Cl[C@@H]1BO[C@@H]1Br.NC(N)C(=O)S**

| product | barrier (kcal/mol) | reaction energy (kcal/mol) | kind |
|---|---|---|---|
| NC(N)C(=[SH+])O[BH-]1OC(Br)C1Cl | -0.5 ± 0.8 | -7.6 ± 0.8 | addition |

**C[C@@H]1C[C@@H]2CN(C)N2[SiH2]1**

| product | barrier (kcal/mol) | reaction energy (kcal/mol) | kind |
|---|---|---|---|
| C=NC.CC1CC=N[SiH2]1 | 43.4 ± 2.1 | -11.3 ± 0.6 | retro-[2+2] cycloaddition |
| C[C@@H]1C[C@@H]2CN(C)[SiH2]N21 | 59.0 ± 2.1 | -34.7 ± 0.6 |  |

**NNC1(CBr)NC=C1P**

| product | barrier (kcal/mol) | reaction energy (kcal/mol) | kind |
|---|---|---|---|
| N=C/C(P)=C(\CBr)NN | 12.9 ± 0.6 | -16.4 ± 0.6 | ring opening |
| N=C/C(P)=C(/CBr)NN | 35.3 ± 0.7 | -23.0 ± 0.6 | ring opening |

**C=CC(C)(O)CC(=O)Cl**

| product | barrier (kcal/mol) | reaction energy (kcal/mol) | kind |
|---|---|---|---|
| C=CC1(C)CC(=O)O1.Cl | 35.8 ± 0.6 | 9.7 ± 0.6 | loss of hydrogen chloride |
| C=C(O)Cl.C=CC(C)=O | 38.4 ± 0.6 | 28.6 ± 0.6 |  |
| C=CC(C)(O)C=C=O.Cl | 43.4 ± 0.6 | 28.2 ± 0.6 | loss of hydrogen chloride |
| C=C(O)Cl.C=C=C(C)O | 70.2 ± 0.6 | 54.1 ± 0.6 |  |
| CC1(O)C=C(Cl)OCC1 | 71.9 ± 0.6 | 4.0 ± 0.6 |  |
| C[C@@H]1OC(Cl)=C[C@]1(C)O | 72.0 ± 0.6 | 4.8 ± 0.6 |  |
| C=CC(C)(O)/C=C(\O)Cl | 79.8 ± 0.6 | 16.5 ± 0.6 | [1,3] hydrogen shift |
| C=C.CC(=O)CC(=O)Cl | 87.5 ± 0.6 | 14.6 ± 0.6 | loss of ethylene |
| C.C=CC(=O)CC(=O)Cl | 90.7 ± 0.7 | 10.1 ± 0.6 | loss of methane |

**C=C(C)C(O)(O)CN**

| product | barrier (kcal/mol) | reaction energy (kcal/mol) | kind |
|---|---|---|---|
| C=C(C)C(=O)CN.O | 49.7 ± 0.6 | 10.1 ± 0.6 | loss of water |
| C=C(C)/C(O)=C/N.O | 66.7 ± 0.6 | 14.6 ± 0.6 | loss of water |
| CC(C)(O)C(=O)CN | 77.2 ± 0.6 | -5.2 ± 0.6 |  |
| C=CC.NCC(=O)O | 80.0 ± 0.6 | 3.9 ± 0.6 | loss of propene |
| C=C(C)C(=O)O.CN | 84.1 ± 0.6 | 2.8 ± 0.6 | loss of methylamine |

**CC(=N)[C@@]1(O)N[C@@H]1N**

| product | barrier (kcal/mol) | reaction energy (kcal/mol) | kind |
|---|---|---|---|
| CC(=N)C(=O)C(N)N | 40.6 ± 0.6 | -15.2 ± 0.6 |  |
| CC(=N)C(N)(O)C=N | 47.3 ± 0.6 | -12.3 ± 0.6 |  |
| CC(=N)C1(O)C=N1.N | 54.0 ± 0.6 | 24.8 ± 0.6 | loss of ammonia |
| CC(=N)C1=NC1N.O | 65.7 ± 0.6 | 24.4 ± 0.6 | loss of water |